Computed activation energies (gas phase, no zero-point energy; relative to the pair in contact; ±3 kJ/mol)

CP(C)CC(=O)O.[Cl-]
→ C=C([O-])O.CP(C)Cl: activation energy 179 kJ/mol
→ CP(C)CCl.O=[C-]O: activation energy 288 kJ/mol


CC(=O)CCC(=O)O.[Cl-]
→ C/C([O-])=C/CC(=O)O.Cl: activation energy 150 kJ/mol
→ CC(=O)CCCl.O=[C-]O: activation energy 325 kJ/mol